Computed reactant, transition state and product (gas phase, electronic energies; ±4 kJ/mol)

C=[N+]([O-])[O-].CSC(=O)CS(C)(=O)=O → C=[N+]([O-])O.CSC(=O)C=S(C)(=O)[O-] (hydrogen transfer between molecules)

23
reactant, positions in Å
C -1.215 0.467 -0.094
C -0.379 -0.461 -0.925
O 0.726 -0.208 -1.340
S -1.168 -2.023 -1.222
C 0.218 -2.859 -2.002
S -1.201 2.142 -0.692
C 0.369 2.731 -0.158
O -2.227 2.846 0.027
O -1.247 2.146 -2.130
H -2.263 0.169 -0.058
H -0.781 0.516 0.933
H 0.564 -2.282 -2.854
H 1.025 -2.972 -1.284
H -0.139 -3.834 -2.324
H 1.131 2.181 -0.702
H 0.386 3.792 -0.401
H 0.454 2.545 0.911
C 1.312 -1.189 1.962
N 0.572 -0.400 2.728
O 0.078 -0.805 3.823
O 0.330 0.818 2.333
H 1.504 -2.182 2.325
H 1.736 -0.765 1.069

23
transition state, 22 kJ/mol above the reactant
C -1.117 0.507 -0.137
C -0.319 -0.394 -0.955
O 0.793 -0.174 -1.400
S -1.102 -1.994 -1.213
C 0.290 -2.848 -1.961
S -1.120 2.171 -0.669
C 0.453 2.781 -0.148
O -2.140 2.854 0.086
O -1.158 2.285 -2.106
H -2.152 0.205 -0.002
H -0.530 0.555 1.127
H 0.659 -2.278 -2.807
H 1.090 -2.975 -1.235
H -0.072 -3.820 -2.288
H 1.216 2.187 -0.645
H 0.492 3.821 -0.466
H 0.525 2.687 0.932
C 1.080 -1.287 1.904
N 0.309 -0.550 2.666
O -0.160 -0.906 3.772
O -0.009 0.686 2.224
H 1.289 -2.283 2.250
H 1.463 -0.857 0.997

23
product, 3 kJ/mol relative to the reactant
C -1.330 0.593 -0.504
C -0.577 -0.422 -1.119
O 0.561 -0.356 -1.583
S -1.439 -2.038 -1.080
C -0.052 -3.098 -1.510
S -0.998 2.242 -0.840
C 0.603 2.535 -0.142
O -1.953 3.030 -0.095
O -0.859 2.520 -2.249
H -2.358 0.419 -0.218
H -0.729 0.297 1.351
H 0.584 -2.553 -2.203
H 0.524 -3.370 -0.626
H -0.448 -3.995 -1.980
H 1.295 1.838 -0.607
H 0.862 3.563 -0.387
H 0.554 2.393 0.935
C 1.377 -0.721 1.599
N 0.593 -0.415 2.593
O 0.781 -0.648 3.798
O -0.591 0.261 2.338
H 2.272 -1.250 1.868
H 1.112 -0.455 0.590

Changing bonds at start, saddle and product (Å; atoms numbered as listed): C1–H11 1.12, 1.39, 1.97; H11–O21 1.81, 1.22, 1.00


CC(C)N(C(=O)O)c1ccc(Cl)cc1 → CC(C)Nc1ccc(Cl)cc1.O=C=O (loss of carbon dioxide)

26
reactant, positions in Å
O -3.212 -1.192 0.085
C -2.281 -0.427 -0.535
O -2.586 0.227 -1.496
N -1.003 -0.476 -0.017
C -0.660 -0.914 1.348
C 0.375 -2.029 1.335
C -0.205 0.253 2.215
C -0.019 0.273 -0.737
C 0.953 -0.394 -1.471
C 1.933 0.319 -2.153
C 1.918 1.705 -2.100
Cl 3.135 2.601 -2.943
C 0.940 2.387 -1.387
C -0.027 1.665 -0.705
H -2.799 -1.824 0.675
H -1.573 -1.298 1.802
H 1.323 -1.667 0.937
H 0.042 -2.867 0.724
H 0.551 -2.385 2.349
H -0.030 -0.096 3.232
H -0.960 1.036 2.243
H 0.724 0.679 1.839
H 0.935 -1.473 -1.523
H 2.693 -0.191 -2.727
H 0.939 3.467 -1.374
H -0.806 2.179 -0.161

26
transition state, 127 kJ/mol above the reactant
O -2.980 -1.183 -0.586
C -2.469 -0.097 -0.125
O -2.867 1.000 0.130
N -1.018 -0.603 0.075
C -0.671 -0.749 1.523
C 0.510 -1.689 1.680
C -0.427 0.587 2.204
C -0.032 0.034 -0.759
C 0.854 -0.769 -1.471
C 1.813 -0.193 -2.293
C 1.870 1.190 -2.398
Cl 3.059 1.915 -3.422
C 0.980 2.001 -1.705
C 0.025 1.419 -0.880
H -1.769 -1.528 -0.422
H -1.558 -1.215 1.959
H 1.412 -1.253 1.251
H 0.321 -2.647 1.199
H 0.692 -1.865 2.738
H -0.304 0.420 3.274
H -1.262 1.267 2.053
H 0.484 1.053 1.831
H 0.785 -1.845 -1.385
H 2.505 -0.805 -2.851
H 1.034 3.073 -1.813
H -0.688 2.033 -0.351

26
product, -44 kJ/mol relative to the reactant
O -3.856 -0.723 -0.832
C -3.500 0.339 -0.532
O -3.190 1.419 -0.241
N -0.881 -0.745 0.115
C -0.572 -0.822 1.562
C 0.734 -1.554 1.848
C -0.580 0.547 2.221
C 0.087 -0.132 -0.724
C 0.918 -0.893 -1.547
C 1.830 -0.289 -2.405
C 1.924 1.095 -2.426
Cl 3.069 1.860 -3.477
C 1.103 1.875 -1.621
C 0.180 1.261 -0.785
H -1.037 -1.690 -0.214
H -1.396 -1.401 1.981
H 1.579 -1.005 1.431
H 0.729 -2.554 1.412
H 0.890 -1.654 2.922
H -0.518 0.427 3.302
H -1.492 1.093 1.983
H 0.276 1.142 1.904
H 0.856 -1.973 -1.514
H 2.468 -0.882 -3.043
H 1.173 2.951 -1.667
H -0.496 1.863 -0.198

Changing bonds at start, saddle and product (Å; atoms numbered as listed): O1–H15 0.96, 1.27, 3.04; C2–N4 1.38, 1.55, 2.91; N4–H15 2.35, 1.29, 1.01


[SiH3]C1=C=CN=C1 → C1=NC=C2[SiH2]C12

11
reactant, positions in Å
Si 1.939 -0.211 0.460
C 0.167 -0.052 -0.014
C -0.817 0.828 0.445
C -2.088 0.930 0.048
N -1.944 -0.113 -0.834
C -0.696 -0.680 -0.902
H 2.807 -0.022 -0.715
H 2.234 0.829 1.465
H 2.214 -1.541 1.036
H -2.973 1.495 0.249
H -0.538 -1.497 -1.585

11
transition state, 56 kJ/mol above the reactant
Si 1.837 -0.180 0.451
C 0.244 -0.449 -0.343
C -0.398 0.585 0.343
C -1.710 0.880 0.129
N -1.920 -0.093 -0.800
C -0.840 -0.872 -1.103
H 2.960 0.360 -0.336
H 1.158 0.982 1.233
H 2.348 -1.172 1.415
H -2.430 1.583 0.493
H -0.944 -1.657 -1.829

11
product, -203 kJ/mol relative to the reactant
Si 1.628 -0.166 0.247
C 0.094 -1.018 0.074
C -0.181 0.294 0.781
C -1.233 0.877 -0.010
N -1.547 0.158 -1.069
C -0.684 -0.919 -1.064
H 2.323 0.434 -0.901
H -0.168 0.409 1.860
H 2.496 -0.312 1.424
H -1.798 1.761 0.246
H -0.626 -1.552 -1.936

Changing bonds at start, saddle and product (Å; atoms numbered as listed): Si1–H8 1.47, 1.56, 2.48; Si1–C3 2.95, 2.37, 1.94; C3–H8 3.22, 1.84, 1.09